Isomers, calculated energies in kcal/mol (gas phase, electronic energies; best shapes found; ±0.5 kcal/mol)

CC(=O)/C=C(\O)CC(C)C ≈ C/C(O)=C/C(=O)CC(C)C < CC(=O)CC(=O)CC(C)C < CC(=O)/C=C(/O)CC(C)C ≈ C/C(O)=C\C(=O)CC(C)C < C=C(O)CC(=O)CC(C)C
0, 0, 4, 10, 10, 15